[1,3] hydrogen shift, calculated barrier and reaction energy (electronic energies, gas phase; closed-shell steps only)

(barrier, reaction energy; kcal/mol)
CC(=O)NC(C#N)COC(C)=O | CC(=O)OCC(C#N)/N=C(\C)O | 48.2 ± 0.9 | 11.7 ± 0.8
CC1(C)OPN=C1CF | CC1(C)OP=NC1CF | 56.9 ± 0.7 | -8.4 ± 0.6
N[C@@H]1SCC(=O)C[C@H]1Cl | [NH3+]C1SCC(=O)C[C-]1Cl | 64.3 ± 0.6 | 60.1 ± 0.6
OC/C(O)=C/C=S | OCC(O)=C=CS | 70.6 ± 0.5 | 29.2 ± 0.5
CC(C)(N)/C(Cl)=C(\N)O | CC(C)(N)/C(Cl)=C(\[NH3+])[O-] | 43.8 ± 0.6 | 21.5 ± 0.6
CC(C#N)CCC(=O)O | CC(C#N)CC=C(O)O | 77.9 ± 0.6 | 24.9 ± 0.6
C/N=C1\NC(SS)=C=CO1 | C/N=c1\nc(SS)cco1 | 73.5 ± 0.7 | -46.6 ± 0.7
C=C1CC(C)CP1C(C)=O | C=C(O)P1CC(C)CC1=C | 67.5 ± 0.7 | 12.4 ± 0.7
CC(=O)OC(C#N)CC(N)=O | C=C(O)OC(C#N)CC(N)=O | 75.7 ± 0.8 | 28.7 ± 0.8
CCC(CO)CCN=N | CCC(CO)C/C=N/N | 65.4 ± 0.7 | -5.8 ± 0.6
CN(C)CC(C#N)S(C)(=O)=O | CN(C)CC(C#N)=S(C)(=O)O | 55.5 ± 0.8 | 34.7 ± 0.8
N#CC(CC(N)=O)C(F)F | N#CC(/C=C(/N)O)C(F)F | 67.4 ± 0.7 | 23.4 ± 0.7
C=C(O)C(CC)C(O)=S | CCC(C(C)=O)C(O)=S | 59.2 ± 0.6 | -11.3 ± 0.6
CCCP(CN)CC=S | CCCP(/C=C\S)CN | 57.8 ± 0.7 | 1.4 ± 0.6
NCC(=S)CBr | N/C=C(/S)CBr | 55.6 ± 0.4 | -5.2 ± 0.4